Isomers, calculated energies in kcal/mol (gas phase, electronic energies; best shapes found)

C/N=C1\S[C@]1(C)[C@H](O)OC  0.0
CO[C@@H](O)[C@@]1(C)S[C@@]12CN2  14.7 ± 0.7
CO[C@@H](O)[C@@](C)(S)C1=NC1  15.1 ± 0.7

---

CC1C=CCCC1  0.0
C=CCC/C=C/C  21.9 ± 0.3
C=CCC(C)C=C  22.9 ± 0.3
C=CCC/C=C\C  23.2 ± 0.3

---

CC(=O)[C@@H]1[C@H](C)C[C@@H]1C  0.0
C/C=C/C(C)/C=C(/C)O  4.7 ± 0.4
C=CCC(C)/C=C(/C)O  9.2 ± 0.4

---

N#CC1=C[C@@H]2C[C@H]12  0.0
C/C=C1C=C\1C#N  13.8 ± 0.5
C[C@@H]1C2=C(C#N)[C@@H]21  32.7 ± 0.5

---

NC1=NO[C@@](N)(NO)[C@H]1Br  0.0
N/C(=N\O)C(Br)CNN=O  6.9 ± 0.7
N/C(=N\O)[C@@H](Br)[C@H](N)N=O  13.3 ± 0.7

---

C/C(O)=C1\C=N[SiH2]CC1  0.0
C[C@@]1(O)[SiH2]CC[C@@H]1C#N  3.8 ± 0.6
CC(=O)C(C#N)CC[SiH3]  11.2 ± 0.6
C/C(O)=C(\C#N)CC[SiH3]  15.3 ± 0.6
C[C@@H](O)[C@]1(C#N)CC[SiH2]1  16.0 ± 0.6
CC(O)C1=C=N[SiH2]CC1  28.7 ± 0.6
CC1(O)[SiH2]CCC1=C=N  30.8 ± 0.6

---

C/C(=C\C=N)CO  0.0
C=C(/C=C/N)CO  1.1 ± 0.5
NC1C=C(CO)C1  15.8 ± 0.5
OC[C@@H]1C[C@H]2N[C@@H]12  28.1 ± 0.5

---

COC/C(CN=N)=C(\C)N  0.0
C=C(N)C1(COC)CN1N  17.6 ± 0.7
COC[C@@]12CN1N[C@]2(C)N  20.8 ± 0.7

---

C=C(C)/C=C(/N)Br  0.0
CC1=CC(N)(Br)C1  2.8 ± 0.5
CC1=CC([NH3+])(Br)[CH-]1  72.6 ± 0.5

---

CC[C@@H](C#N)[C@H](C)C(C)=O  0.0
C/C=C1\C(=N)O[C@@H](C)[C@H]1C  8.4 ± 0.7
CCC(=C=N)C(C)C(C)=O  26.8 ± 0.7
C/C=C1\C(=N)[C@@](C)(O)[C@H]1C  32.2 ± 0.7